Loss of ethane, calculated barrier and reaction energy (gas phase, electronic energies; products apart; closed-shell steps only; machine-learned potential)

(barrier, reaction energy; kcal/mol)
CCS/C=C(\C)C(=S)N(C)C>>C=C(C=S)C(=S)N(C)C.CC  64.4 ± 0.8  21.3 ± 0.8
CC[C@@](O)(OC)[C@H](C)F>>CC.COC(=O)C(C)F  81.9 ± 0.7  1.0 ± 0.6
CC[C@@H](O)O[C@H](C)CN>>CC.CC(CN)OC=O  92.0 ± 0.6  2.9 ± 0.6
CCC(O)(N=N)C(C)C>>CC.CC(C)C(=O)N=N  92.9 ± 0.7  15.7 ± 0.6
C=CC(=O)C(N)(CC)CF>>C=CC(=O)C(=N)CF.CC  105.2 ± 0.7  17.5 ± 0.7
CCC(=N)[SiH3]>>CC.N#C[SiH3]  105.6 ± 2.0  -4.4 ± 0.4
CC[C@@H](Cl)[C@@](C)(N)CC>>CC.CC/C(Cl)=C(/C)N  107.7 ± 0.6  19.3 ± 0.6
C=C(C)[C@@H](CC)[C@@](C)(O)CC>>C=C(C)/C(CC)=C(/C)O.CC  112.0 ± 0.4  15.4 ± 0.5